Isomers by computed energy, kcal/mol (gas phase, no zero-point energy; best shapes found; machine-learned potential, ±0.6 kcal/mol)

isomer,energy
COCC/C=C/[N+](=O)[O-],0.0
COCC/C=C/ON=O,1.6
COC[C@H]1C[C@@H]1[N+](=O)[O-],5.0
CO[C@H]1C[C@H]1/C=[N+](/[O-])O,18.9
CO[C@H]1C[C@@H]1/C=[N+](/[O-])O,19.1
COCCC1C=[N+]([O-])O1,20.1
COCCC=C=[N+]([O-])O,39.2